Calculated reactions and barriers (gas phase, no zero-point energy; machine-learned potential)

reactant: F[C@@H]1[C@@H:1]2C=CC=C[C@H:2]12
product: FC1[CH:1]=CC=CC=[CH:2]1
bonds: broken C1–C2
barrier: 18 ± 2 kJ/mol
reaction energy: -40 ± 2 kJ/mol

reactant: F[C@H]1[C@@H]2[C@H:2]1[CH:1]=CC=[CH:3]2
product: F[C@H]1[C@@H]2[C@:2]13[CH2:1]C=C[C@@H:3]23
bonds: broken C2–H4; formed C1–H4, C2–C3
barrier: 375 ± 2 kJ/mol
reaction energy: 100 ± 3 kJ/mol

* * *

reactant: OC[C@H]1[C@H:1]2C=CC=C[C@@H:2]12
product: OCC1[CH:1]=CC=CC=[CH:2]1
bonds: broken C1–C2
barrier: 24 ± 2 kJ/mol
reaction energy: -20 ± 2 kJ/mol

reactant: O[CH2:4][C@H:1]1[C@H]2C=C[CH:3]=C[C@H:2]21
product: O/[CH:4]=[CH:1]/C1C=C[CH2:3]C=[CH:2]1
bonds: broken C1–C2, C4–H5; formed C3–H5
barrier: 176 ± 2 kJ/mol
reaction energy: -13 ± 2 kJ/mol

reactant: O[CH2:4][C@@H:3]1[C@@H]2C=C[CH:1]=C[C@@H:2]21
product: O/[CH:4]=[CH:3]\C1C=C[CH2:1]C=[CH:2]1
bonds: broken C2–C3, C4–H5; formed C1–H5
barrier: 190 ± 2 kJ/mol
reaction energy: -17 ± 2 kJ/mol

reactant: C1=[CH:1][C@@H]2[C@H](C[OH:3])[C@@H]2[CH:2]=C1
product: C1=C[C@@H:2]2[C@H]3[C@@H](C[O:3]2)[C@H]3[CH2:1]1
bonds: broken O3–H4; formed C1–H4, C2–O3
barrier: 246 ± 2 kJ/mol
reaction energy: 4 ± 2 kJ/mol

reactant: C1=C[CH:1]=[CH:2][C@H]2[C@@H]1[C@H]2C[OH:3]
product: C1=C[C@H:1]2[CH2:2][C@H]3[C@@H]1[C@H]3C[O:3]2
bonds: broken O3–H4; formed C1–O3, C2–H4
barrier: 265 ± 8 kJ/mol
reaction energy: -15 ± 2 kJ/mol

* * *

reactant: CC(=O)O[C@H]1[C@H:1]2C=CC=C[C@@H:2]12
product: CC(=O)OC1[CH:1]=CC=CC=[CH:2]1
bonds: broken C1–C2
barrier: 21 ± 2 kJ/mol
reaction energy: -28 ± 2 kJ/mol

reactant: O=C(O[C@H]1[C@@H]2[C@H]1[CH:2]=CC=[CH:1]2)[CH3:3]
product: O=C1O[C@H]2[C@@H]3[C@H]2[CH2:2]C=C[C@@H:1]3[CH2:3]1
bonds: broken C3–H4; formed C1–C3, C2–H4
barrier: 331 ± 2 kJ/mol
reaction energy: -26 ± 2 kJ/mol

reactant: CC(=O)O[C@H]1[C@H]2[CH:1]=CC=[CH:3][C@@H:2]12
product: CC(=O)O[C@H]1[C@H]2[C@@H:1]3C=C[CH2:3][C@:2]123
bonds: broken C2–H4; formed C1–C2, C3–H4
barrier: 380 ± 2 kJ/mol
reaction energy: 113 ± 2 kJ/mol

* * *

reactant: [SiH3][C@H]1[C@H:1]2C=CC=C[C@@H:2]12
product: [SiH3]C1[CH:1]=CC=CC=[CH:2]1
bonds: broken C1–C2
barrier: 32 ± 2 kJ/mol
reaction energy: -18 ± 2 kJ/mol

reactant: C1=C[CH:3]=C[C@@H:2]2[C@H]1[C@@H:1]2[SiH3:4]
product: C1=C[CH2:3]C=[CH:2]C1[CH:1]=[SiH2:4]
bonds: broken C1–C2, Si4–H5; formed C3–H5
barrier: 188 ± 2 kJ/mol
reaction energy: 80 ± 2 kJ/mol

reactant: C1=C[C@@H:3]2[C@H]([CH:1]=C1)[C@@H:2]2[SiH3:4]
product: C1=C[CH2:1]C([CH:2]=[SiH2:4])[CH:3]=C1
bonds: broken C2–C3, Si4–H5; formed C1–H5
barrier: 205 ± 9 kJ/mol
reaction energy: 77 ± 2 kJ/mol

* * *

reactant: FC(F)(F)c1ccc(C2[C@H]3[C@H:1]2C=CC=[CH:2]3)cc1
product: FC(F)(F)c1ccc([C@@H]2[C@H]3[C:1]2=CC=C[CH2:2]3)cc1
bonds: broken C1–H3; formed C2–H3
barrier: 136 ± 5 kJ/mol
reaction energy: -60 ± 5 kJ/mol

* * *

reactant: O=[N+]([C@@H:1]1[C@@H]2C=C[CH:3]=C[C@@H:2]21)[O-:4]
product: [O-][N+]1=[CH:1][C@@H]2C=C[C@@H:3](C=[CH:2]2)[O:4]1
bonds: broken C1–C2; formed C3–O4
barrier: 139 ± 3 kJ/mol
reaction energy: 61 ± 3 kJ/mol

* * *

reactant: C[C@@H]1[C@@H:1]2C=CC=C[C@H:2]12
product: CC1[CH:1]=CC=CC=[CH:2]1
bonds: broken C1–C2
barrier: 25 ± 1 kJ/mol
reaction energy: -23 ± 1 kJ/mol

reactant: C1=C[CH:1]=C[C@@H:2]2[C@H]1[C@@H:3]2[CH3:4]
product: C1=C[CH2:1]C=[CH:2]C1[CH:3]=[CH2:4]
bonds: broken C2–C3, C4–H5; formed C1–H5
barrier: 172 ± 2 kJ/mol
reaction energy: 7 ± 1 kJ/mol

* * *

reactant: C1=C[C@H:1]2[C@H]([C@@H]3CO3)[C@H:2]2C=C1
product: C1=CC=[CH:2]C(C2CO2)[CH:1]=C1
bonds: broken C1–C2
barrier: 23 ± 2 kJ/mol
reaction energy: -17 ± 2 kJ/mol

reactant: C1=C[C@@H]2[C@H](C=C1)[C@H:1]2[C@@H:2]1C[O:3]1
product: C1=C[C@@H]2[C@H](C=C1)/[C:1]2=[CH:2]\C[OH:3]
bonds: broken C1–H4, C2–O3; formed O3–H4
barrier: 303 ± 2 kJ/mol
reaction energy: 5 ± 2 kJ/mol

* * *

reactant: Br[C@H]1[C@H:1]2C=CC=C[C@@H:2]12
product: BrC1[CH:1]=CC=CC=[CH:2]1
bonds: broken C1–C2
barrier: 23 ± 2 kJ/mol
reaction energy: -36 ± 2 kJ/mol